Lowest calculated barriers found (electronic energies, gas phase; relative to the pair in contact; products in contact)

{"reactant": "OOC[SiH3].[Cl-]", "reactions_kj_mol": [{"product": "OC(O)[SiH3].[Cl-]", "barrier": 140, "reaction_energy": -250, "error": 2}, {"product": "O[SiH3-]C=[OH+].[Cl-]", "barrier": 141, "reaction_energy": -189, "error": 2}, {"product": "OC[SiH3-]OCl", "barrier": 146, "reaction_energy": -10, "error": 2}, {"product": "C=O.O.[SiH2-]Cl", "barrier": 147, "reaction_energy": -189, "error": 9, "type": "loss of water"}, {"product": "O.O=C[SiH3].[Cl-]", "barrier": 161, "reaction_energy": -234, "error": 2, "type": "loss of water"}]}

{"reactant": "C=[N+]([O-])[O-].ClCc1ccccc1", "reactions_kj_mol": [{"product": "C=C1C=CC=CC1C[N+](=O)[O-].[Cl-]", "barrier": 89, "reaction_energy": -3, "error": 4}, {"product": "C=C1C=CC(C[N+](=O)[O-])C=C1.[Cl-]", "barrier": 111, "reaction_energy": -6, "error": 4}]}

{"reactant": "OOCOc1ccccc1.[Br-]", "reactions_kj_mol": [{"product": "OCOc1ccccc1.[O-]Br", "barrier": 107, "reaction_energy": -8, "error": 4}, {"product": "OC(O)Oc1ccccc1.[Br-]", "barrier": 152, "reaction_energy": -285, "error": 3}, {"product": "OOCBr.[O-]c1ccccc1", "barrier": 176, "reaction_energy": 152, "error": 4, "type": "substitution at carbon"}]}